Computed barriers and reaction energies (gas phase, electronic energies; reactants and products apart; closed-shell steps only; machine-learned potential)

C1C[C:3]1([CH2:2][NH2:1])[SiH3:4] → C1C[C:3]1=[CH2:2].[NH2:1][SiH3:4] (fragmentation): broken N1–C2, C3–Si4; formed N1–Si4; activation energy 56 ± 1 kcal/mol, energy change +16 ± 1 kcal/mol

C1CC1(C[NH2:1])[SiH3:2] → C1CC12C[NH:1][SiH2:2]2.[H:3][H:4] (loss of hydrogen): broken N1–H3, Si2–H4; formed N1–Si2, H3–H4; activation energy 66 ± 1 kcal/mol, energy change +20 ± 1 kcal/mol

NC[C:1]1([SiH3])[CH2:2][CH2:3]1 → NC[CH:1]([SiH3])[CH:3]=[CH2:2] (rearrangement): broken C1–C2, C3–H4; formed C1–H4; activation energy 68 ± 2 kcal/mol, energy change -4 ± 1 kcal/mol

NC[C:1]1([SiH3])[CH2:2][CH2:3]1 → NC/[C:1]([SiH3])=[CH:3]/[CH3:2] (rearrangement): broken C1–C2, C3–H4; formed C2–H4; activation energy 68 ± 1 kcal/mol, energy change -7 ± 1 kcal/mol

N[CH2:1][C:2]1([SiH3])C[CH2:3]1 → N/[CH:1]=[C:2](\[SiH3])C[CH3:3] (rearrangement): broken C1–H4, C2–C3; formed C3–H4; activation energy 73 ± 2 kcal/mol, energy change -12 ± 1 kcal/mol

NC[C:1]1([SiH3:2])C[CH2:3]1 → NC[C:1](C[CH3:3])=[SiH2:2] (rearrangement): broken C1–C3, Si2–H4; formed C3–H4; activation energy 81 ± 2 kcal/mol, energy change +14 ± 1 kcal/mol

C[NH:1][C@@H](C1=C(C(=O)F)[C@H]1O)[SH:2] → C[NH2+:1][C@@H](C1=C(C(=O)F)[C@H]1O)[S-:2] ([1,3] hydrogen shift): broken S2–H3; formed N1–H3; activation energy 26 ± 1 kcal/mol, energy change +8 ± 1 kcal/mol

CN[C@H](S)C1=[C:1](C(F)=[O:2])[C@H:3]1[OH:4] → CNC(S)C(=[C:1]=C(F)[OH:2])[CH:3]=[O:4] (rearrangement): broken C1–C3, O4–H5; formed O2–H5; activation energy 29 ± 1 kcal/mol, energy change 0 ± 1 kcal/mol

CN[C@H](S)C1=[C:1](C(=O)F)[C@H:2]1[OH:3] → CNC(S)/C(=[CH:1]\C(=O)F)[CH:2]=[O:3] (rearrangement): broken C1–C2, O3–H4; formed C1–H4; activation energy 29 ± 1 kcal/mol, energy change -42 ± 1 kcal/mol

CN[C@H](S)[C:1]1=C(C(=O)F)[C@H:2]1[OH:3] → CNC(S)/[CH:1]=C(\C(=O)F)[CH:2]=[O:3] (rearrangement): broken C1–C2, O3–H4; formed C1–H4; activation energy 32 ± 1 kcal/mol, energy change -39 ± 1 kcal/mol

CN[C@H:1](S)C1=C(C(=O)F)[C@H:2]1[OH:3] → CN/[C:1](S)=C1C(C(=O)F)=[CH:2]/1.[OH2:3] (loss of water): broken C1–H4, C2–O3; formed O3–H4; activation energy 60 ± 1 kcal/mol, energy change +21 ± 1 kcal/mol

COCN[OH:1].N1=N[C:3](=[O:2])P1 → COCN[O:1][C:3]1([OH:2])N=NP1 (addition): broken O1–H4; formed O1–C3, H4–O2; activation energy 35 ± 1 kcal/mol, energy change -11 ± 1 kcal/mol